Isomers by computed energy, kJ/mol (gas phase, no zero-point energy; best shapes found; ±1.8 kJ/mol)

S=C1NCCS1  0
CCSN=C=S  80
CCN=C1SS1  126
CC[S+]=C=N[S-]  162
CCSC1=NS1  194